Calculated barriers (gas phase, electronic energies; relative to separate molecules; closed-shell steps only; machine-learned potential)

{
 "reactant": "C=C(C)C(=C)OC(N)=O",
 "reactions_ev": [
  {
   "product": "CC1=C(OC(N)=O)CC1",
   "barrier": 1.96,
   "error": 0.03,
   "type": "ring closure (ring of 4)"
  },
  {
   "product": "C=C(C)C(C)=O.N=C=O",
   "barrier": 2.03,
   "error": 0.03,
   "type": "loss of isocyanic acid"
  },
  {
   "product": "C=C(C)C(=C)O.N=C=O",
   "barrier": 2.34,
   "error": 0.03,
   "type": "loss of isocyanic acid"
  },
  {
   "product": "C=C1OC(=N)OC1(C)C",
   "barrier": 2.81,
   "error": 0.03
  },
  {
   "product": "C=C1CC(N)(O)OC1=C",
   "barrier": 2.84,
   "error": 0.03
  },
  {
   "product": "C=C1OC(=O)NC1(C)C",
   "barrier": 2.87,
   "error": 0.03
  },
  {
   "product": "CC1=C2COC(N)(C1)O2",
   "barrier": 3.63,
   "error": 0.03
  }
 ]
}

---

{
 "reactant": "CN=C=C=NN.C[C@@H]1[C@H]2[C@@H](O)N21",
 "reactions_ev": [
  {
   "product": "C/N=C(/C=N/N)[C@@]12[C@@H](C)N1[C@@H]2O",
   "barrier": 1.96,
   "error": 0.09,
   "type": "addition"
  }
 ]
}

---

{
 "reactant": "CCC(C#CN)CCN",
 "reactions_ev": [
  {
   "product": "CC[C@@H]1CCN[C@H]1[C]N",
   "barrier": 2.48,
   "error": 0.03
  },
  {
   "product": "C=N.CCC(C)C#CN",
   "barrier": 4.59,
   "error": 0.03
  }
 ]
}

---

{
 "reactant": "C1=[NH+][CH-]CC1.C[C@@H]1O[C@@]12CO2",
 "reactions_ev": [
  {
   "product": "C[C@@H]1O[C@@H]2CC[C@@H](N2)[C@@]12CO2",
   "barrier": 1.78,
   "error": 0.04
  }
 ]
}